Calculated reaction energies (gas phase, no zero-point energy; reactants and products apart; closed-shell steps only)

reactant: [SiH3]CSC1=C(Cl)CO1
product: C=C(Cl)C(=O)SC[SiH3]
reaction energy: -153 ± 2 kJ/mol

reactant: [SiH3]CSC1=C(Cl)CO1
product: C=O.[SiH3]CSC#CCl
reaction energy: +113 ± 2 kJ/mol

reactant: [SiH3]CSC1=C(Cl)CO1
product: C[SiH2]SC1=C(Cl)CO1
reaction energy: -114 ± 2 kJ/mol

reactant: C[C@@H]1CC[C@@H](C)C1C=O
product: C=CCCC(C)/C=C/O
reaction energy: +110 ± 2 kJ/mol

reactant: C[C@@H]1CC[C@@H](C)C1C=O
product: C[C@@H]1CC[C@@H](C)C1=CO
reaction energy: +28 ± 2 kJ/mol

reactant: C[C@@H]1CC[C@@H](C)C1C=O
product: C[C@@H]1[C@H]2C[C@@H](C)[C@@H]1[C@H]2O
reaction energy: +99 ± 2 kJ/mol

reactant: CC(=O)N/C=C/C[SiH3]
product: C=C(O)N/C=C/C[SiH3]
reaction energy: +105 ± 2 kJ/mol

reactant: CC(=O)N/C=C/C[SiH3]
product: CC(=O)/N=C/CC[SiH3]
reaction energy: +37 ± 2 kJ/mol

reactant: CC(=O)N/C=C/C[SiH3]
product: C=C=O.N=CCC[SiH3]
reaction energy: +167 ± 2 kJ/mol

reactant: CC(=O)N/C=C/C[SiH3]
product: C.O=C=N/C=C/C[SiH3]
reaction energy: +68 ± 2 kJ/mol

reactant: [SiH3]C/C=C/Cl
product: C=CC([SiH3])Cl
reaction energy: +9 ± 1 kJ/mol

reactant: [SiH3]C/C=C/Cl
product: ClCC1C[SiH2]1
reaction energy: +33 ± 1 kJ/mol

reactant: [SiH3]C/C=C/Cl
product: [SiH3]/C=C\CCl
reaction energy: +6 ± 1 kJ/mol

reactant: [SiH3]C/C=C/Cl
product: C#CC[SiH3].Cl
reaction energy: +118 ± 2 kJ/mol

reactant: COB1C=C1C.NP1C/C1=N\O
product: COB1C[C@@]1(C)[C@@]1(N=O)CP1N
reaction energy: -94 ± 4 kJ/mol

reactant: COB1C=C1C.NP1C/C1=N\O
product: COB1[C@@H](C)[C@@H]1[C@]1(N=O)CP1N
reaction energy: -84 ± 4 kJ/mol

reactant: COc1ccc(/C=C\C[SiH3])cc1
product: C[O+]=C1C=CC(=CCC[SiH2-])C=C1
reaction energy: +204 ± 9 kJ/mol

reactant: COc1ccc(/C=C\C[SiH3])cc1
product: COC1=CC=C2[C@@H](/C=C\[SiH3])[C@H]2C1
reaction energy: +263 ± 4 kJ/mol

reactant: CC1=CNCN2C(P)=C12
product: C=NC(P)=C=C(C)C=N
reaction energy: -88 ± 3 kJ/mol

reactant: CC1=CNCN2C(P)=C12
product: CC1=C=C(P)NCN=C1
reaction energy: -80 ± 3 kJ/mol

reactant: CC1=CNCN2C(P)=C12
product: CN/C=C(/C)C1=NC1=P
reaction energy: -98 ± 3 kJ/mol

reactant: O=C(O)/C=C/C[SiH3]
product: C=C/C=C(/O)O[SiH3]
reaction energy: +15 ± 2 kJ/mol

reactant: O=C(O)/C=C/C[SiH3]
product: OC1=CCC[SiH2]O1
reaction energy: -86 ± 2 kJ/mol

reactant: O=C(O)/C=C/C[SiH3]
product: C=CC[SiH3].O=C=O
reaction energy: -5 ± 2 kJ/mol

reactant: O=C(O)/C=C/C[SiH3]
product: OC(O)=C=CC[SiH3]
reaction energy: +191 ± 2 kJ/mol